Calculated reactions, lowest barriers found (electronic energies, gas phase; reactants and products apart; closed-shell steps only; machine-learned potential)

reactant: COC#CC(O)SC
product: C=S.COC=C=CO
reaction energy: 15.7 ± 0.6 kcal/mol
barrier: 37.5 ± 0.6 kcal/mol

reactant: COC#CC(O)SC
product: COC(=C=CO)SC
reaction energy: -11.1 ± 0.6 kcal/mol
barrier: 43.3 ± 0.6 kcal/mol

reactant: COC#CC(O)SC
product: COC#CC=O.CS
reaction energy: 12.3 ± 0.6 kcal/mol
barrier: 46.7 ± 0.6 kcal/mol

reactant: COC#CC(O)SC
product: COC(O)=C=CSC
reaction energy: -17.0 ± 0.6 kcal/mol
barrier: 53.6 ± 0.6 kcal/mol

reactant: COC#CC(O)SC
product: C#COC.CSC=O
reaction energy: 6.8 ± 0.6 kcal/mol
barrier: 68.1 ± 0.6 kcal/mol

reactant: COC#CC(O)SC
product: CO/C=C1/OC1SC
reaction energy: 0.6 ± 0.6 kcal/mol
barrier: 78.1 ± 0.6 kcal/mol

reactant: COC=C=O.NC/N=C\S
product: CO/C=C([O-])/[N+](=C/S)CN
reaction energy: -10.9 ± 0.7 kcal/mol
barrier: -0.7 ± 0.7 kcal/mol

reactant: CC(=S)C1NP1.O=C=C1CC1
product: CC(=S)C1PN1C(O)=C1CC1
reaction energy: -13.4 ± 0.8 kcal/mol
barrier: 29.0 ± 0.8 kcal/mol

reactant: CC(=S)C1NP1.O=C=C1CC1
product: CC(=S)C1NP1C(=O)C1CC1
reaction energy: -43.0 ± 0.8 kcal/mol
barrier: 31.1 ± 0.8 kcal/mol

reactant: CC(=S)C1NP1.O=C=C1CC1
product: CC(=S)C1NP1C1(C=O)CC1
reaction energy: -39.4 ± 0.8 kcal/mol
barrier: 38.0 ± 0.8 kcal/mol

reactant: C/N=C(/C)NS.CC#CPCN
product: C=C=C(PCN)C(C)(NC)NS
reaction energy: -4.7 ± 0.8 kcal/mol
barrier: 37.1 ± 0.9 kcal/mol

reactant: C/N=C(/C)NS.CC#CPCN
product: C/C(=N/S)N(C)/C(C)=C/PCN
reaction energy: -28.7 ± 0.8 kcal/mol
barrier: 48.7 ± 0.9 kcal/mol

reactant: C=C=C/C=C\N.C=C=C1OS1
product: C=C1C=CC(N)/C(=C2\OS2)C1
reaction energy: -71.8 ± 0.8 kcal/mol
barrier: 14.6 ± 0.8 kcal/mol

reactant: C=C=C/C=C\N.C=C=C1OS1
product: C#CC(/C=C\N)C/C=C1/OS1
reaction energy: -36.0 ± 0.8 kcal/mol
barrier: 28.3 ± 0.8 kcal/mol

reactant: CS[C@H]1CC[C@H](CCO)C1
product: C=C[C@H]1CC[C@H](SC)C1.O
reaction energy: 11.3 ± 0.7 kcal/mol
barrier: 71.7 ± 0.7 kcal/mol

reactant: CS[C@H]1CC[C@H](CCO)C1
product: C=O.CS[C@H]1CC[C@H](C)C1
reaction energy: 17.9 ± 0.7 kcal/mol
barrier: 92.7 ± 0.7 kcal/mol

reactant: CC1=C(NO)N(Cl)O1.C[C@]12O[C@H]1C2=O
product: C=C1ON(Cl)[C@]1(NO)[C@]1(O)[C@@H]2O[C@@]21C
reaction energy: -19.3 ± 1.0 kcal/mol
barrier: 26.6 ± 1.0 kcal/mol

reactant: FC(F)(F)[C@H]1CC[C@H](C2CC2)C1
product: C=C(C)[C@H]1CC[C@H](C(F)(F)F)C1
reaction energy: -8.0 ± 0.8 kcal/mol
barrier: 71.6 ± 2.2 kcal/mol

reactant: FC(F)(F)[C@H]1CC[C@H](C2CC2)C1
product: CC/C=C1\CCC(C(F)(F)F)C1
reaction energy: -8.2 ± 0.8 kcal/mol
barrier: 79.2 ± 2.2 kcal/mol

reactant: FC(F)(F)[C@H]1CC[C@H](C2CC2)C1
product: C=CC(CCC(F)(F)F)C1CC1
reaction energy: 17.9 ± 0.8 kcal/mol
barrier: 98.6 ± 2.2 kcal/mol